Isomers by computed energy, eV (gas phase, no zero-point energy; best shapes found; from a machine-learned potential, ±0.02 eV)

C=C/C(C=N)=C(\C)CN  0.00
C=C/C(C=N)=C(/C)CN  0.11
C=CC1=CNC1(C)CN  0.48
C[C@H]1NC[C@@]2(C)NC=C12  0.69

---

CC/C=C(\C#N)OC  0.00
C=CC(C)(C#N)OC  0.08
C=C/C(=C\N=C)OC  0.83
C/N=C1/CC=C1OC  1.07
C=CC(=C=NC)OC  1.47
C=N[C]/C(=C\C)OC  2.21

---

CN=C=C(C)S  0.00
CC#CN(C)S  1.07
CC=C=[N+](C)[S-]  1.08

---

N#COCC(=O)O  0.00
C=C(O)ON=C=O  2.13
O=NC1=C(O)CO1  3.63
OC12COC1=NO2  4.61